Reactions found by calculation (gas phase, electronic energies; products apart; machine-learned potential, ±0.6 kcal/mol)

O=C[B-:1]1(C(=S)Cl)[CH2:2][CH2:3][OH+:4]1 → O=C[B:1](C(=S)Cl)[OH:4].[CH2:2]=[CH2:3] (retro-[2+2] cycloaddition): broken B1–C2, C3–O4; activation energy 19.8 kcal/mol, ΔE -5.1 kcal/mol

S=[C:5](Cl)[B-:3]1([CH:2]=[O:1])CC[OH+:4]1 → S=[C:5](Cl)[CH:2]([OH:1])[B:3]1CC[O:4]1 (rearrangement): broken B3–C5, O4–H6; formed O1–H6, C2–C5; activation energy 19.8 kcal/mol, ΔE -14.9 kcal/mol

O=[CH:1][B-:2]1(C(=S)Cl)CC[OH+:3]1 → O=[CH2:1].S=C(Cl)[B:2]1CC[O:3]1 (loss of formaldehyde): broken C1–B2, O3–H4; formed C1–H4; activation energy 85.6 kcal/mol, ΔE +4.8 kcal/mol

---

C[C@@H]([C@H](C)N)[C:1](C)([CH3:2])[Cl:3] → C[C@@H]([C@H](C)N)[C:1](C)=[CH2:2].[ClH:3] (loss of hydrogen chloride): broken C1–Cl3, C2–H4; formed Cl3–H4; activation energy 48.8 kcal/mol, ΔE +17.9 kcal/mol

C[C@H](C(C)(C)Cl)[C@H:2]([CH3:1])[NH2:3] → CC(C(C)(C)Cl)[CH:2]=[CH2:1].[NH3:3] (loss of ammonia): broken C1–H4, C2–N3; formed N3–H4; activation energy 73.2 kcal/mol, ΔE +14.2 kcal/mol

CC(C)(Cl)[C@@H:3](C)[C@H:1](C)[NH2:2] → CC(C)(Cl)[CH2:3]C.C[CH:1]=[NH:2] (fragmentation): broken C1–C3, N2–H4; formed C3–H4; activation energy 101.1 kcal/mol, ΔE +15.1 kcal/mol